Isomers, calculated energies in kcal/mol (electronic energies, gas phase; best shapes found; ±0.5 kcal/mol)

| isomer | energy |
|---|---|
| CC(C)C(=O)C#N | 0.0 |
| C=CC(C)(O)C#N | 10.1 |
| C[C@H]1O[C@@]1(C)C#N | 16.8 |
| C=CC1(O)CC1=N | 49.2 |

---

| isomer | energy |
|---|---|
| CC1(C)CSCC(N)C1 | 0.0 |
| CC[C@]1(C)C[C@@H](N)CS1 | 3.2 |
| CC(C)(C)CSCC=N | 16.5 |
| CSCC(C)(C)CC=N | 18.7 |
| CC(N)CC(C)(C)C=S | 19.4 |

---

| isomer | energy |
|---|---|
| COCC(=O)/C=C/C(C)C | 0.0 |
| CO/C=C(O)\C=C\C(C)C | 9.8 |
| COC/C(O)=C/[C@H]1C[C@H]1C | 18.0 |

---

| isomer | energy |
|---|---|
| N#CCC(O)Cl | 0.0 |
| N#CC(O)CCl | 5.8 |
| N#CC(Cl)CO | 7.5 |